Computed activation energies (gas phase, no zero-point energy; relative to separate molecules; from a machine-learned potential, ±0.6 kcal/mol)

C#C/[CH:1]=C(\N)C(=C)[OH:2]>>C#C[CH2:1]C(=[NH2+])C(=C)[O-:2]
broken O2–H3; formed C1–H3
barrier 39.0 kcal/mol

C=C(O)/C(=C/C#[CH:1])[NH2:2]>>C=C(O)C(C=C=[CH2:1])=[NH:2]
broken N2–H3; formed C1–H3
barrier 46.0 kcal/mol


CC(=O)O[C:1](CS(C)=O)=[O:2].N[NH2:3]>>CC(=O)O[C:1](CS(C)=O)([OH:2])[NH:3]N
broken N3–H4; formed C1–N3, O2–H4
barrier 29.5 kcal/mol